Loss of hydrogen fluoride: 20 computed examples (gas phase, no zero-point energy; products apart; closed-shell steps only; machine-learned potential, ±0.6 kcal/mol)

barrier, reaction energy in kcal/mol
- CC(C)(F)C(=S)CCl → C=C(C)C(=S)CCl.F: 67, 13
- C[C@@H]1C[C@@H](O)C(=O)[C@@]1(C)F → C=C1C(=O)[C@H](O)C[C@H]1C.F: 58, 11
- C=C=C=CC(C)(C)F → C=C=C=CC(=C)C.F: 56, 12
- CC(F)=C=C(O)CN → CC#CC(=O)CN.F: 33, 1
- CC(P)CF → C=C(C)P.F: 64, 11
- C=C1SSN[C@@H](F)[C@H]1C → C=C1SSN=CC1C.F: 49, 12
- C=C(F)C(=O)C[SiH3] → C#CC(=O)C[SiH3].F: 77, 29
- C[Si@@H](O)[C@](F)(S)CP → C[SiH](O)C(=S)CP.F: 44, 5
- CC(C)(CO)NF → CC(C)=NCO.F: 54, -32
- C=C(CC)C(Cl)CF → C=C(Cl)C(=C)CC.F: 65, 9
- C[Si@@H](O)[C@](F)(S)CP → C/[Si](O)=C(\S)CP.F: 67, 27
- CC(C)(C)/C(CF)=C(/N)[SiH3] → C=C(C(=N)[SiH3])C(C)(C)C.F: 26, 7
- CC(P)CF → CC1CP1.F: 66, 9
- FC(=S)C[SiH3] → F.[SiH3]C=C=S: 57, 16
- C/C=C(/C)C(F)OCCS → C=C/C(C)=C\OCCS.F: 56, 16
- C/C=C(/F)[C@@H]1C[C@H]1O → CC=C=C1CC1O.F: 81, 36
- C[C@@H]1C[C@@H](O)C(=O)[C@@]1(C)F → CC1=C(C)C(=O)C(O)C1.F: 60, 0
- C/C=C(/C)C(F)OCCS → C=C/C(C)=C/OCCS.F: 52, 16
- CC(F)CC(C)(C)CN → C=CCC(C)(C)CN.F: 58, 18
- C[C@@]1(F)PCC[C@H]1N → CC1=PCCC1N.F: 51, 9